[1,4] hydrogen shift: 6 computed examples (gas phase, no zero-point energy; closed-shell steps only; from a machine-learned potential)

reaction energy in kcal/mol
CC(=O)N(S)CF → C/C(O)=[N+](/[S-])CF: 9.9 ± 0.5
C=NC1N=CC(C)=C1S → C=[NH+]C1N=CC(C)=C1[S-]: 15.0 ± 0.6
NNNC=C(O)O → N/N=[NH+]/[CH-]C(O)O: 8.0 ± 0.5
S=C=C1NCO1 → [S-]/C=C1\[NH+]=CO1: -3.0 ± 2.0
CCO/C(C)=C(/CN)SN → C/C=[O+]\[C-](C)C(CN)SN: 48.7 ± 0.7
NC(O)C1=CCC=CN1N → [NH-][N+]1=CCCC=C1C(N)O: 13.6 ± 0.7